Isomers by computed energy, eV (gas phase, no zero-point energy; best shapes found; ±0.03 eV)

O=CC1=C(F)OCCO1  0.00
O=CC(F)=C1OCCO1  0.07
C=COC(F)C(=O)C=O  0.37

---

NC/C=C/C(N)=O  0.00
N=C(O)/C=C\CN  0.58
NCC=C=C(N)O  1.78

---

CC1(C)CC2CN1CS2  0.00
CC1(C)C2CCN1CS2  0.04
C=C(C)C1CCNCS1  0.36

---

CC1=NC(F)=C2[C@@H]1[C@H]2Cl  0.00
CC1=N[C@](F)(Cl)C2=C[C@@H]21  0.51
C=C1N[C@](F)(Cl)C2=C[C@H]12  0.71